Partners for COCO: lowest computed barriers found (electronic energies, gas phase; reactants and products apart; closed-shell steps only; ±0.5 kcal/mol)

barrier and reaction energy in kcal/mol
hydrogen chloride → C=O.CO.Cl   15   +18
hydroxyborane → COCOBO.[H][H]   26   -28
phosphoric acid → COCOP(O)(O)(O)O   28   +1
methylenetrimethylphosphorane → CCP(C)(C)(C)OCO   40   -26
isoprene → C=CC(C)(C)OCOC   51   -13
hydrogen sulfide → COCS.O   55   -3
performic acid → OCOCC(O)OO   87   -4